Calculated reactions, lowest barriers found (gas phase, electronic energies; products apart; closed-shell steps only)

**CC(C)N(O)C(=N)O**

| product | barrier (kcal/mol) | reaction energy (kcal/mol) | kind |
|---|---|---|---|
| CC(C)N(O)C(N)=O | 34.1 ± 0.6 | -16.1 ± 0.6 | [1,3] hydrogen shift |
| CC(C)[NH+](O)C(=N)[O-] | 35.2 ± 0.6 | 3.0 ± 0.6 | [1,3] hydrogen shift |
| CC(C)[NH+]([O-])C(=N)O | 50.5 ± 0.6 | 23.4 ± 0.6 | [1,2] hydrogen shift |
| CC(C)N([O-])C#[NH+].O | 51.4 ± 0.6 | 51.2 ± 0.6 | loss of water |
| CC(C)N(O)C#N.O | 71.8 ± 0.6 | 20.8 ± 0.6 | loss of water |
| CC(C)N/C(O)=N/O | 76.0 ± 0.6 | -3.7 ± 0.6 | [1,3] shift of a group |

**CSSNOCCCF**

| product | barrier (kcal/mol) | reaction energy (kcal/mol) | kind |
|---|---|---|---|
| CS.FCCCON=S | 57.3 ± 0.6 | 27.5 ± 0.6 | loss of methanethiol |
| C=CCONSSC.F | 64.9 ± 0.6 | 16.8 ± 0.6 | loss of hydrogen fluoride |
| CSOCCCF.N=S | 70.1 ± 2.1 | 24.7 ± 2.1 |  |

**C/C=C\C=N/CCF**

| product | barrier (kcal/mol) | reaction energy (kcal/mol) | kind |
|---|---|---|---|
| CC/C=C\N=C/CF | 46.1 ± 0.6 | 1.6 ± 0.6 | [1,5] hydrogen shift |
| C=C/C=C\NCCF | 48.0 ± 0.6 | 0.6 ± 0.6 | [1,5] hydrogen shift |
| C=C/N=C\C=C/C.F | 61.4 ± 0.6 | 9.6 ± 0.6 | loss of hydrogen fluoride |
| C[C@H](F)[C@H]1C=NCC1 | 77.2 ± 0.6 | -22.2 ± 0.6 |  |

**O=NC1=NNO[C@H]2C[C@@H]12**

| product | barrier (kcal/mol) | reaction energy (kcal/mol) | kind |
|---|---|---|---|
| N=N/C(=C/CC=O)N=O | 26.8 ± 0.6 | -23.7 ± 0.6 |  |
| N=N/C(=C\CC=O)N=O | 29.1 ± 0.6 | -25.3 ± 0.7 |  |
| [O-]/N=C1/[NH+]=NO[C@H]2C[C@@H]12 | 55.2 ± 0.6 | 5.5 ± 0.7 | [1,2] hydrogen shift |